Computed reactant, transition state and product (gas phase, electronic energies; from a machine-learned potential, ±0.09 eV)

CC#CCN=C=C=S → C=C=C(C)C(=S)C#N ([3,3] sigmatropic shift)

Reactant (Å):
C 0.60 1.15 -2.14
C 0.23 0.08 -1.22
C -0.08 -0.81 -0.47
C -0.45 -1.82 0.52
N -0.60 -1.33 1.90
C -0.42 -0.12 2.14
C -0.26 1.08 2.56
S -0.06 2.57 3.00
H -0.16 1.93 -2.14
H 1.55 1.60 -1.83
H 0.71 0.78 -3.15
H 0.29 -2.62 0.56
H -1.40 -2.28 0.26

Transition state (Å), 0.51 eV above it:
C 0.52 1.47 -1.38
C 0.16 0.25 -0.63
C -0.08 -0.98 -0.63
C -0.44 -2.04 0.24
N -0.61 -1.49 1.73
C -0.43 -0.31 1.97
C -0.09 0.88 1.36
S 0.15 2.41 1.69
H -0.25 2.22 -1.30
H 1.45 1.90 -0.99
H 0.67 1.21 -2.43
H 0.31 -2.82 0.34
H -1.41 -2.49 0.03

Product (Å), at -2.00 eV:
C 0.47 1.42 -1.14
C 0.09 0.38 -0.12
C -0.10 -0.89 -0.44
C -0.29 -2.14 -0.73
N -0.76 -1.08 2.96
C -0.46 -0.26 2.20
C -0.09 0.78 1.27
S 0.10 2.31 1.83
H -0.28 2.21 -1.17
H 1.42 1.88 -0.86
H 0.56 0.96 -2.12
H 0.53 -2.85 -0.68
H -1.27 -2.51 -1.01

Bond lengths, start to saddle to product (Å; atoms in order): C4–N5 1.47, 1.60, 3.87; C2–C7 3.95, 2.11, 1.46